Isomers by computed energy, kJ/mol (gas phase, no zero-point energy; best shapes found; ±3 kJ/mol)

C=C=C(O)C(CC)C/N=N/S  0
C=C=C(O)[C@@H]1CN(NS)[C@H]1C  64
C=C=C(O)C1C[NH+](N[S-])C1C  147